Calculated relative energies of isomers, kJ/mol (electronic energies, gas phase; best shapes found; ±1.5 kJ/mol)

COC/C(=C/O)C(C)=O < COC/C(=C\O)C(C)=O < COCC(C=O)C(C)=O < C=C(O)C(C=O)COC < C=C1O[C@@H](O)[C@@H]1COC
0, 11, 21, 67, 114